Loss of isocyanic acid, calculated (gas phase, no zero-point energy; products apart; closed-shell steps only; ±2 kJ/mol)

barrier, reaction energy in kJ/mol
C=C1CC1(S)N=C=O>>C=C1CC1=S.N=C=O  223  82
C/C(CS)=C(/Br)CN=C=O>>C=C(Br)C(=C)CS.N=C=O  272  79
NC(=O)COS(=O)(=O)O>>COS(=O)(=O)O.N=C=O  405  84
C/C(=C/Br)OC=N>>C/C=C/Br.N=C=O  378  -37
CCBNC(=O)F>>CCBF.N=C=O  93  33